Isomers by computed energy, kcal/mol (electronic energies, gas phase; best shapes found; ±0.6 kcal/mol)

C=C1N[C@@H](Cl)S[C@@H]1C  0.0
C/C=C(\C)NC(=S)Cl  2.8
C/C=C(C)/N=C(/S)Cl  10.5

---

CCOC(=O)CC(Cl)/C=N/F  0.0
CCOC(=O)CC(Cl)/C=N\F  0.2
CCO[C@@]1(O)C[C@@]2(Cl)[C@@H](F)N21  6.6
CCOC1(O)CC(Cl)=CN1F  19.0

---

FC1=C[C@@H]2CSN[C@]12Cl  0.0
FC1(Cl)C2=CCCSN21  23.7
N[C@@](F)(Cl)C1=C[C@@H]1C=S  25.6
F[C@@]1(Cl)NSC[C@H]2C=C21  28.1

---

CC1(Cl)OCCC1=N  0.0
CC(CC#N)OCCl  3.9
CC(C)(C#N)OCCl  5.8
C=C(OCCl)C(C)=N  17.6
C=C(N)C(=C)OCCl  21.8
CC1(OCCl)CC1=N  44.8
C[C@@]12C[C-]1[NH2+][C@H](Cl)O2  81.1